[R]C1=CCCC1: calculated barriers for 8 substituents R (gas phase, electronic energies; closed-shell steps only; lowest routes found; from a machine-learned potential)

R = tert-butyl: CC(C)(C)C1=CCCC1 → CC(C)(C)[C@@H]1[C@@H]2CC[C@@H]21

R,barrier / kcal/mol,reaction energy / kcal/mol
tert-butyl,80 ± 2,37 ± 1
difluoromethyl,83 ± 2,33 ± 1
benzyl,84 ± 2,32 ± 1
mercapto,84 ± 2,32 ± 1
carboxy,84 ± 2,32 ± 1
trifluoromethoxy,86 ± 2,30 ± 1
fluoro,86 ± 2,31 ± 1
2-furyl,87 ± 2,34 ± 1